Calculated barriers for different R in [R]C[Si](C)(C)Cl with hydroxyborane (gas phase, no zero-point energy; reactants and products apart; lowest routes found; machine-learned potential, ±0.6 kcal/mol)

R = silyl: BO.C[Si](C)(Cl)C[SiH3] → BO[Si](C)(C)Cl.C[SiH3]

| R | barrier relative to R = H (kcal/mol) | reaction energy (kcal/mol) |
|---|---|---|
| hydroxy | 6 | -27 |
| hydroxymethyl | 8 | -25 |
| amino | 1 | -26 |
| silyl | 2 | -22 |
| 4-chlorophenyl | 7 | -23 |
| chloromethyl | 2 | -25 |
| H | 0 | -25 |
| 4-methylphenyl | 5 | -23 |
(R = H: 47 kcal/mol)